Loss of acetaldehyde, calculated reaction energy and barrier (electronic energies, gas phase; products apart; closed-shell steps only; machine-learned potential)

(reaction energy, barrier; kcal/mol)
CC[Si](N)(CC)OC(C)O>>CC=O.CC[Si](N)(O)CC  11.2 ± 0.7  35.6 ± 0.7
C=C(N)[C@H](OC)[C@@H](C)O>>CC=O.CO/C=C(/C)N  15.5 ± 0.6  35.9 ± 0.6
CNCN(C)C(C)O>>CC=O.CNCNC  13.1 ± 0.6  38.8 ± 0.6
CCOC1C=CN(C)C1>>CC=O.CN1CC=CC1  10.4 ± 0.6  48.5 ± 0.6
C#C[C@H](C)[C@H](BC)OC=C>>C#C/C(C)=C\BC.CC=O  -0.8 ± 0.7  51.0 ± 0.7
CC(=O)C(C)(O)C(C)(C)N>>C=C(O)C(C)(C)N.CC=O  26.3 ± 0.7  85.0 ± 0.7
CN(/C=C/C(F)(F)F)CC=O>>C=N/C=C/C(F)(F)F.CC=O  16.9 ± 0.8  88.5 ± 2.2
CC#C[C@H](C[C@H](C)O)SC>>CC#CC(C)SC.CC=O  15.0 ± 0.7  92.0 ± 0.7
CN[C@](C)(CN)[C@H](C)O>>CC=O.CNC(C)CN  16.8 ± 0.6  92.4 ± 0.6
C=C(N)[C@H](OC)[C@@H](C)O>>C=C(N)COC.CC=O  17.5 ± 0.6  93.6 ± 0.6